Isomers by computed energy, kcal/mol (gas phase, no zero-point energy; best shapes found)

C/C=C(/ON)N(OC)C(O)=S  0.0
C=CC(S)(ON)N(C=O)OC  6.4 ± 0.8
C=C[C@@]1(ON)S[C@H](O)N1OC  10.8 ± 0.8
C=CC(NOC)(ON)SC=O  11.4 ± 0.8

C[C@@H]1C(=O)[C@H]2C[C@@H]1CO2  0.0
CC1=C(O)[C@H]2C[C@@H]1CO2  14.0 ± 0.4
C/C=C(\O)C1CC=CO1  15.5 ± 0.4
C[C@H]1[C@H]2CO[C@@H]3[C@H]2[C@@]31O  37.3 ± 0.4
C[C@H](C=O)[C@H]1[CH-][O+]=CC1  60.6 ± 0.4

O=C[C@@H]1C[C@@H](O)S[C@H]1Cl  0.0
C[C@H](Cl)[C@@H](C=O)SC=O  1.7 ± 0.6
C[C@@H](C=O)[C@H](Cl)SC=O  5.0 ± 0.6
O=CC[C@@H](C=O)[C@@H](S)Cl  10.4 ± 0.6

CO[C@@]12CCN[C@@](C)(CO1)C2  0.0
COC1(OC)CCN=C(C)C1  7.7 ± 0.8
COC1(CCN)CC(C)=CO1  10.1 ± 0.8
COC1(OC)C=C(C)NCC1  12.8 ± 0.8
C=N[C@@]1(C)CO[C@](C)(OC)C1  14.5 ± 0.8
C=C1COC(CCN)(OC)C1  15.7 ± 0.8
CO[C@]12[CH-][C@](C)(CO1)[NH2+]CC2  68.5 ± 0.8